Calculated reactions, lowest barriers found (gas phase, electronic energies; products apart; closed-shell steps only)

**BC1=C(C)C[O+]1[BH-]1CC1OC**

| product | barrier (eV) | reaction energy (eV) | kind |
|---|---|---|---|
| BC1=C(C)CBO1.C=COC | 1.58 ± 0.04 | -2.89 ± 0.03 |  |
| [BH2-]=C=C(C)COBC/C=[O+]/C | 1.82 ± 0.09 | -0.16 ± 0.09 |  |

**COC(O)(F)Br**

| product | barrier (eV) | reaction energy (eV) | kind |
|---|---|---|---|
| Br.COC(=O)F | 0.85 ± 0.02 | -0.26 ± 0.02 | loss of hydrogen bromide |
| COC(=O)Br.F | 1.55 ± 0.02 | -0.16 ± 0.02 | loss of hydrogen fluoride |
| CO.O=C(F)Br | 1.94 ± 0.02 | 0.46 ± 0.02 | loss of methanol |
| CBr.O=C(O)F | 2.55 ± 0.02 | -0.51 ± 0.02 | loss of bromomethane |
| CF.O=C(O)Br | 3.22 ± 0.02 | 0.05 ± 0.02 | loss of fluoromethane |

**C#CN(/C=N/C)CC**

| product | barrier (eV) | reaction energy (eV) | kind |
|---|---|---|---|
| C=C.C=C=N/C=N/C | 2.34 ± 0.02 | 0.67 ± 0.02 | loss of ethylene |
| C#C/N=C/NC.C=C | 2.35 ± 0.03 | 0.79 ± 0.02 | loss of ethylene |
| C=NC1C(=C)N1CC | 2.87 ± 0.02 | 0.38 ± 0.02 |  |
| C#C/N=C/N(C)CC | 2.95 ± 0.02 | -0.18 ± 0.02 | [1,3] shift of a group |
| C#CN/C=N/C.C=C | 3.62 ± 0.02 | 1.03 ± 0.02 | loss of ethylene |

**CSC/C(F)=C(/F)Cl**

| product | barrier (eV) | reaction energy (eV) | kind |
|---|---|---|---|
| C=C(F)C(F)Cl.C=S | 1.99 ± 0.02 | 0.94 ± 0.02 |  |
| C/C(F)=C(/F)Cl.C=S | 2.87 ± 0.09 | 1.04 ± 0.02 |  |

**CC1CC(=C=C(N)Cl)S1**

| product | barrier (eV) | reaction energy (eV) | kind |
|---|---|---|---|
| CC1CC(=C=C=N)S1.Cl | 1.13 ± 0.03 | 0.70 ± 0.03 | loss of hydrogen chloride |
| CC(S)CC#CC(=N)Cl | 1.48 ± 0.03 | -0.07 ± 0.03 |  |
| CC1C/C(=C/C(=N)Cl)S1 | 1.90 ± 0.03 | -1.14 ± 0.03 | [1,3] hydrogen shift |
| C=CCC(S)=C=C(N)Cl | 2.39 ± 0.09 | 0.29 ± 0.03 |  |
| C=CC.NC(Cl)=C=C=S | 2.40 ± 0.09 | 0.71 ± 0.03 | retro-[2+2] cycloaddition |

**CC(O)(CON)OCF**

| product | barrier (eV) | reaction energy (eV) | kind |
|---|---|---|---|
| CC(=O)CON.OCF | 2.02 ± 0.03 | 0.59 ± 0.03 |  |
| C/C(O)=C\ON.OCF | 2.66 ± 0.03 | 1.13 ± 0.03 |  |
| C=C(O)CON.OCF | 2.90 ± 0.03 | 1.11 ± 0.03 |  |